Computed reactions, easiest found (gas phase, electronic energies; products apart; closed-shell steps only; from a machine-learned potential)

Reactant: CP(C)CC(O)(C#N)C1CCC1
Product: C=C.C=CC(O)(C#N)CP(C)C
Barrier: 72.4 ± 2.2 kcal/mol
Reaction energy: 25.9 ± 0.8 kcal/mol

Reactant: CP(C)CC(O)(C#N)C1CCC1
Product: C1CCC1.CP(C)CC(=O)C#N
Barrier: 90.9 ± 0.8 kcal/mol
Reaction energy: 20.3 ± 0.8 kcal/mol

Reactant: CP(C)CC(O)(C#N)C1CCC1
Product: CP1CN[C]C(O)(C2CCC2)C1
Barrier: 92.1 ± 0.8 kcal/mol
Reaction energy: 42.7 ± 0.8 kcal/mol

Reactant: COCC(O)(C#N)Cc1ccc(Cl)cc1
Product: COCC(=O)C#N.Cc1ccc(Cl)cc1
Barrier: 92.7 ± 1.1 kcal/mol
Reaction energy: 20.7 ± 1.1 kcal/mol

Reactant: COCC(O)(C#N)Cc1ccc(Cl)cc1
Product: COC.N#CC(=O)Cc1ccc(Cl)cc1
Barrier: 103.3 ± 1.1 kcal/mol
Reaction energy: 20.8 ± 1.1 kcal/mol